Loss of acetone, calculated (gas phase, electronic energies; products apart; closed-shell steps only; from a machine-learned potential)

reaction energy in eV
CC(=O)C[C@@](N)(O)C[C@@H]1CO1 | CC(C)=O.NC(=O)CC1CO1 | +0.04 ± 0.03
CCSSC(C)(C)ON | CC(C)=O.CCS(N)=S | -0.63 ± 0.03
CC(C)(O)SS | CC(C)=O.SS | +0.58 ± 0.02
CC(C)(O)SC(C)(C)Cl | CC(C)(S)Cl.CC(C)=O | +0.39 ± 0.03
C=C(C)OC1CCO1 | C1=COC1.CC(C)=O | +0.75 ± 0.01